Computed reactions, easiest found (electronic energies, gas phase; reactants and products apart; ±3 kJ/mol)

Clc1cc(Cl)sn1.S=C1CCCS1
1. ClC1=CC(Cl)(SC2=CCCS2)NS1; ΔE +70 kJ/mol; barrier 158 kJ/mol
2. ClC1=NS[C@@H](Cl)[C@@H]1SC1=CCCS1; ΔE +23 kJ/mol; barrier 172 kJ/mol
3. ClC1=NSC(Cl)(SC2=CCCS2)C1; ΔE +25 kJ/mol; barrier 178 kJ/mol
4. S=C1C[C@@H]([C@]2(Cl)C=C(Cl)NS2)CS1; ΔE +9 kJ/mol; barrier 336 kJ/mol

---

C=[N+]=[N-].OB(O)CCCl
1. C=NN(CCCl)B(O)O; ΔE -156 kJ/mol; barrier 134 kJ/mol
2. C=NNC(CCl)B(O)O; ΔE -68 kJ/mol; barrier 230 kJ/mol
3. N=NCC(Cl)CB(O)O; ΔE -76 kJ/mol; barrier 252 kJ/mol

---

CC(=N)OC(F)=C=C=O
1. CC#N.O=C=CC(=O)F; ΔE -118 kJ/mol; barrier 47 kJ/mol

---

CC(=O)O.NCCCCl
1. CC(O)(O)NCCCCl; ΔE +5 kJ/mol; barrier 159 kJ/mol
2. CC(=O)NCCCCl.O; ΔE -23 kJ/mol; barrier 175 kJ/mol